Calculated reaction energies (electronic energies, gas phase; products apart; closed-shell steps only; from a machine-learned potential, ±2 kJ/mol)

C[NH:1][CH:2](C1CC1)[NH2:3] → C1CC1[CH:2]=[NH:3].C[NH2:1] (loss of methylamine): broken N1–C2, N3–H4; formed N1–H4; ΔE +64 kJ/mol

C[NH:1][CH:2](C1CC1)[NH2:3] → C/[N:1]=[CH:2]/C1CC1.[NH3:3] (loss of ammonia): broken N1–H4, C2–N3; formed N3–H4; ΔE +36 kJ/mol

CNC([NH2:1])[CH:2]1CC1 → CNC([NH3+:1])[C-:2]1CC1 ([1,3] hydrogen shift): broken C2–H3; formed N1–H3; ΔE +290 kJ/mol

CN[CH:1](C1CC1)[NH2:2] → CN[C:1](C1CC1)=[NH:2].[H:3][H:4] (loss of hydrogen): broken C1–H3, N2–H4; formed H3–H4; ΔE +72 kJ/mol

* * *

N#CC(=[CH2:1])[CH2:2][O:3][CH3:4] → N#CC([CH3:1])=[CH2:2].[O:3]=[CH2:4] (loss of formaldehyde): broken C2–O3, C4–H5; formed C1–H5; ΔE +30 kJ/mol

C=[C:1](COC)[C:2]#[N:3] → C=[C:1](COC)[N+:3]#[C-:2] ([1,2] shift of a group): broken C1–C2; formed C1–N3; ΔE +91 kJ/mol

CO[CH2:1]C(C#N)=[CH2:2] → CO/[CH:1]=C(\C#N)[CH3:2] ([1,3] hydrogen shift): broken C1–H3; formed C2–H3; ΔE -23 kJ/mol

N#C[C:2](=[CH2:1])[CH2:3][O:4][CH3:5] → N#C[CH:2]([CH2:1][CH3:5])[CH:3]=[O:4] (rearrangement): broken C3–H6, O4–C5; formed C1–C5, C2–H6; ΔE -82 kJ/mol

C=[C:1](C#[N:2])[CH2:3][O:4][CH3:5] → C=[C:1]=C=[N:2][CH3:5].[CH2:3]=[O:4] (loss of formaldehyde): broken C1–C3, O4–C5; formed N2–C5; ΔE +230 kJ/mol

* * *

COC(=O)/C([OH:1])=[N:2]\O → COC(=O)C(=[O:1])[NH:2]O ([1,3] hydrogen shift): broken O1–H3; formed N2–H3; ΔE -44 kJ/mol

CO[C:1](/C(O)=N\[OH:3])=[O:2] → CO[C:1]1([OH:2])C(O)=N[O:3]1 (rearrangement): broken O3–H4; formed C1–O3, O2–H4; ΔE +104 kJ/mol

C[O:1][C:2](=O)/C(O)=N\[OH:3] → C[OH:1].O=[C:2]1C(O)=N[O:3]1 (loss of methanol): broken O1–C2, O3–H4; formed O1–H4, C2–O3; ΔE +140 kJ/mol

C[O:1][C:2](=O)/C(O)=N\[OH:3] → C[OH:1].O=[C:2]=C(O)N=[O:3] (loss of methanol): broken O1–C2, O3–H4; formed O1–H4; ΔE +221 kJ/mol

COC(=O)/[C:1](O)=N\[OH:2] → COC(=O)[CH:1](O)N=[O:2] ([1,3] hydrogen shift): broken O2–H3; formed C1–H3; ΔE +60 kJ/mol

O=[C:3](/C(O)=[N:4]\O)[O:2][CH3:1] → O=[C:3]=C(O)[NH:4]O.[CH2:1]=[O:2] (loss of formaldehyde): broken C1–H5, O2–C3; formed N4–H5; ΔE +240 kJ/mol

* * *

CCC(=[C:2]=C[CH3:1])[CH:3]=[O:4] → CCC1=[C:2](C=[CH2:1])[CH:3]1[OH:4] (rearrangement): broken C1–H5; formed C2–C3, O4–H5; ΔE +110 kJ/mol

C[CH:1]=C=[C:2](C=O)[CH2:3][CH3:4] → C[CH2:1]C#[C:2]C=O.[CH2:3]=[CH2:4] (loss of ethylene): broken C2–C3, C4–H5; formed C1–H5; ΔE +143 kJ/mol

CCC(C=O)=[C:2]=C[CH3:1] → CC/C(C=O)=[CH:2]/C=[CH2:1] ([1,3] hydrogen shift): broken C1–H3; formed C2–H3; ΔE -43 kJ/mol

CC[C:2](=C=C[CH3:1])[CH:3]=O → CC[C:2]#CC=[CH2:1].O=[CH2:3] (loss of formaldehyde): broken C1–H4, C2–C3; formed C3–H4; ΔE +147 kJ/mol